Calculated reaction path (electronic energies, gas phase; ±0.6 kcal/mol)

CNC(C)(F)CCO → C/N=C(\C)CCO.F (loss of hydrogen fluoride)

20
reactant, positions in Å
C -0.009 -2.338 -0.857
N -0.039 -0.879 -0.844
C 0.275 -0.251 0.390
C 1.627 -0.682 0.918
F -0.670 -0.641 1.392
C 0.172 1.260 0.286
C -1.163 1.767 -0.216
O -1.133 3.184 -0.090
H 1.019 -2.692 -0.842
H -0.461 -2.681 -1.784
H -0.549 -2.785 -0.019
H -0.935 -0.553 -1.173
H 1.857 -0.123 1.823
H 1.623 -1.741 1.164
H 2.394 -0.488 0.172
H 0.338 1.675 1.280
H 0.966 1.622 -0.366
H -1.314 1.492 -1.263
H -1.972 1.340 0.381
H -1.965 3.533 -0.410

20
transition state, 36.8 kcal/mol above the reactant
C 0.125 -2.300 -0.916
N -0.091 -0.872 -0.755
C 0.526 -0.154 0.122
C 1.714 -0.700 0.830
F -1.613 -0.703 1.075
C 0.153 1.259 0.377
C -1.120 1.775 -0.253
O -1.072 3.193 -0.126
H 1.184 -2.519 -0.994
H -0.373 -2.623 -1.824
H -0.314 -2.802 -0.056
H -1.067 -0.592 -0.841
H 2.169 0.062 1.454
H 1.377 -1.523 1.460
H 2.456 -1.082 0.130
H 0.099 1.377 1.459
H 1.000 1.866 0.035
H -1.166 1.504 -1.314
H -1.962 1.327 0.272
H -1.966 3.527 -0.192

20
product, -0.5 kcal/mol relative to the reactant
C 0.014 -2.336 -0.518
N -0.270 -0.918 -0.336
C 0.592 -0.185 0.253
C 1.907 -0.700 0.776
F -2.593 -0.581 -1.440
C 0.334 1.276 0.454
C -0.980 1.790 -0.084
O -1.009 3.183 0.207
H 1.043 -2.523 -0.827
H -0.658 -2.727 -1.277
H -0.170 -2.880 0.410
H -1.741 -0.622 -1.005
H 2.408 0.057 1.373
H 1.765 -1.593 1.381
H 2.563 -0.969 -0.054
H 0.395 1.495 1.524
H 1.156 1.835 -0.004
H -1.050 1.614 -1.158
H -1.814 1.273 0.391
H -1.837 3.535 -0.124

Changing bonds at start, saddle and product (Å; atoms numbered as listed): N2–H12 1.01, 1.02, 1.64; C3–F5 1.43, 2.41, 3.63; F5–H12 2.58, 2.00, 0.96